[1,5] hydrogen shift, calculated (electronic energies, gas phase; closed-shell steps only; ±0.6 kcal/mol)

reaction energy in kcal/mol
C=C(C)/C(C)=C(\O)F | CC(C)=C(C)C(=O)F | -22.1
C/C=C(C)/C=C(\O)C(=O)F | CC/C(C)=C\C(=O)C(=O)F | 0.4
CC(=O)C1=C(F)C(C)N=C1 | CC(=O)C1=CN=C(C)C1F | 3.1
CC1=C(C=S)CC=C1 | CC1=CC=CC1C=S | 9.5
CN(C)C(O)(C#CO)N=O | CN(C)C(O)(C#C[O-])[NH+]=O | 0.4
CC(C)=C=C=CN | CC(C)C#CC=N | -7.1
C=C1C=C(F)NCC1 | CC1=CC(F)=NCC1 | -7.8
N/N=C1\N=CCCO1 | NNC1=NC=CCO1 | -3.2
CC1=CC(Br)=C=C1N(C)C | C=C1C=C(Br)C=C1N(C)C | -51.9
C=N/C(Cl)=C(/C)CC | C=C(CC)/C(Cl)=N/C | -3.9